Addition, calculated barrier and reaction energy (gas phase, no zero-point energy; relative to separate molecules; closed-shell steps only)

barrier, reaction energy in kJ/mol
C=CC(S)C=S.N=C(O)NN>>C=C[C@H](S)[C@H]([S-])[NH2+]NC(=N)O  37 ± 3  -7 ± 3
C=C=CO.CC(=O)O>>C#CC(O)C(C)(O)O  190 ± 1  -2 ± 1
C=C=CCO.CCO>>C=C(CCO)OCC  198 ± 2  -140 ± 2
C=C=CCOC.CO>>COC/C=C(\C)OC  201 ± 2  -145 ± 1
C=C=CCC.c1ccncc1>>CCC#CCC1C=CC=NC1  213 ± 3  28 ± 3
BC.C#CCC=C=C>>BCC(=C)CC=C=C  288 ± 3  -171 ± 2